Easiest reactions found, calculated (electronic energies, gas phase; reactants and products apart)

C1N[C@@H]1[C@@H]1CO1.CN=[N+]=[N-]

| product | reaction energy (kcal/mol) | barrier (kcal/mol) |
|---|---|---|
| C=N/N=N/C.O=CC1CN1 | -5.8 ± 0.7 | 48.1 ± 0.7 |
| C/N=N/N=C\C1CN1.C=O | -1.6 ± 0.7 | 52.2 ± 0.8 |
| C/N=N/N1CO[C@@H]1[C@@H]1CN1 | -11.0 ± 0.7 | 57.9 ± 0.8 |

---

C=C(ON)N(O)C(C)O

| product | reaction energy (kcal/mol) | barrier (kcal/mol) |
|---|---|---|
| C/C(=N/O)ON.CC=O | 0.6 ± 0.6 | 34.7 ± 0.6 |
| C=C(NO)ON.CC=O | 15.1 ± 0.6 | 49.0 ± 0.6 |
| C[C@@H](O)N1C[C@@]1(O)ON | -28.0 ± 0.6 | 53.2 ± 2.1 |

---

CC1=CNCO1.COCC(O)S

| product | reaction energy (kcal/mol) | barrier (kcal/mol) |
|---|---|---|
| COC[C@@H](O)S[C@@H]1NCO[C@H]1C | -20.4 ± 0.8 | 32.5 ± 0.8 |